Computed reactions, easiest found (gas phase, electronic energies; reactants and products apart; closed-shell steps only; from a machine-learned potential)

From CC(C)C(=O)CC1CO1

| product | barrier (eV) | reaction energy (eV) |
|---|---|---|
| CC(C)C(=O)/C=C/CO | 2.42 ± 0.02 | -0.48 ± 0.02 |
| CC(=O)CC(=O)C(C)C | 2.64 ± 0.09 | -1.25 ± 0.02 |
| CC(C)C(=O)CCC=O | 2.75 ± 0.09 | -1.07 ± 0.02 |
| CC(C)=C(O)CC1CO1 | 3.17 ± 0.02 | 0.45 ± 0.02 |

---

From CC(Br)N1CO1.CN1OC=C1O

| product | barrier (eV) | reaction energy (eV) |
|---|---|---|
| CC(Br)N1CO1.CNOC=C=O | 1.04 ± 0.04 | -0.22 ± 0.04 |

---

From CN[C@]1(F)CC[C@H]1CCl

| product | barrier (eV) | reaction energy (eV) |
|---|---|---|
| C/N=C1\CCC1CCl.F | 1.57 ± 0.03 | 0.62 ± 0.03 |